Computed reactions, easiest found (gas phase, electronic energies; machine-learned potential)

product, reaction energy, barrier (eV)

**C=C1/C(=C\O)ON2C(F)=CN12**
C=C1N=CC(F)=NO/C1=C/O	-1.90 ± 0.03	0.92 ± 0.10  (ring opening)
CC1=C(C=O)ON2C(F)=CN12	-0.47 ± 0.03	1.02 ± 0.03  ([1,5] hydrogen shift)
C=C1N2C[C@]3(F)N2O[C@]13C=O	-0.03 ± 0.03	2.69 ± 0.04